Calculated reactions (gas phase, electronic energies; relative to separate molecules; closed-shell steps only; ±3 kJ/mol)

product, barrier (kJ/mol)

N=C1CNC1.SCNOCS
CNCC(=N)SCNOCS	278